Lowest calculated barriers found (electronic energies, gas phase; relative to the pair in contact; products in contact; closed-shell steps only)

product, barrier, reaction energy (kJ/mol)

From CC#[O+].[SiH3]C1C=CCC1
C/C=[O+]/C1C=C([SiH3])CC1	6 ± 3	-85 ± 3  (addition)

From FCC1C=CCC1.[Br-]
BrCC1C=CCC1.[F-]	152 ± 2	+122 ± 3  (substitution at carbon)

From COc1ccc(C2C=CCC2)cc1.C[O-]
CO.COc1ccc(C2C=C[CH-]C2)cc1	48 ± 3	+33 ± 3  (hydrogen transfer between molecules)
CO.[CH-]=CC/C=C\c1ccc(OC)cc1	236 ± 3	+166 ± 3
COCC/C=C\[CH-]c1ccc(OC)cc1	279 ± 3	+12 ± 3

From FC(F)(F)c1ccc(C2C=CCC2)cc1.[Br-]
C=C.FC(F)(F)c1ccc([CH-]/C=C\Br)cc1	372 ± 6	+267 ± 5

From C1=C[C@H]([C@@H]2CO2)CC1.[F-]
[O-][C@@H](CF)[C@H]1C=CCC1	58 ± 3	-23 ± 3
F.[O-]/C=C\C1C=CCC1	225 ± 9	-115 ± 3

From C1=CC(C2CC2)CC1.C=[NH2+]
[NH3+]CC1C=C(C2CC2)CC1	33 ± 3	-137 ± 3  (addition)
C=[NH+][C@H]1CCC[C@@H]1C1CC1	102 ± 3	-106 ± 3  (addition)
C=[NH+][C@H]1CC[C@H](C2CC2)C1	105 ± 3	-98 ± 3  (addition)

From COC(=O)C1C=CCC1.[OH-]
COC(=O)C1C=C[CH-]C1.O	32 ± 2	+8 ± 2  (hydrogen transfer between molecules)

From C[O-].ClCC1C=CCC1
C=C1C=CCC1.CO.[Cl-]	7 ± 3	-156 ± 3  (loss of chloride)
CO.ClCC1C=C[CH-]C1	46 ± 3	+33 ± 3  (hydrogen transfer between molecules)
CO[C@H]1[CH-][C@@H](CCl)CC1	48 ± 3	+46 ± 3  (addition)
CO.ClCC1C=[C-]CC1	62 ± 3	+59 ± 3  (hydrogen transfer between molecules)
CO[C@H]1[CH-][C@H](CCl)CC1	63 ± 3	+44 ± 3  (addition)